Computed reactions and their energies (electronic energies, gas phase; reactants and products apart; closed-shell steps only)

CC(=C=O)OCCS

| product | reaction energy (kJ/mol) | kind |
|---|---|---|
| CC1OCCSC1=O | -154 ± 2 |  |
| CC1OCCS1.[C-]#[O+] | -119 ± 2 | loss of carbon monoxide |
| C[C@@]1(C=O)OC[C@H]1S | -39 ± 2 |  |
| C=CS.CC(=O)C=O | -18 ± 2 |  |
| CC#CO.O=CCS | 110 ± 2 |  |
| C=COC(C)=C=O.S | 84 ± 2 | loss of hydrogen sulfide |
| C=S.COC(C)=C=O | 124 ± 2 |  |


BC(C)N=C.BrCC1=NC1

| product | reaction energy (kJ/mol) | kind |
|---|---|---|
| B/C(C)=N\CN1CC1CBr | -129 ± 3 | addition |
| BC(C)[N+](=C)[CH-]C(=N)CBr | -114 ± 3 |  |


CC1=CN(N)C1.NC(=C=O)NO

| product | reaction energy (kJ/mol) | kind |
|---|---|---|
| CC1(C(=O)C(=N)N)C=[N+]([NH-])C1.O | -296 ± 4 |  |
| CC1=CN(N)[C@@H]1[C@@](N)(C=O)NO | -150 ± 4 | addition |
| CC1(ONC(N)=C=O)CN(N)C1 | -93 ± 4 | addition |


C=C=C(CC)CC(C)(Br)Br

| product | reaction energy (kJ/mol) | kind |
|---|---|---|
| Br.C=C=C(CC)CC(=C)Br | 80 ± 3 | loss of hydrogen bromide |
| Br.C=C=C(/C=C(/C)Br)CC | 72 ± 3 | loss of hydrogen bromide |
| C=C.CC#CCC(C)(Br)Br | 103 ± 3 | loss of ethylene |


CC(C)=CNCC(C)N

| product | reaction energy (kJ/mol) | kind |
|---|---|---|
| C.CC(C)=CNCC=N | 75 ± 3 | loss of methane |


O=CC1=CSCCC1

| product | reaction energy (kJ/mol) | kind |
|---|---|---|
| C=CC/C(C=O)=C\S | 96 ± 2 |  |
| C=CCC(C=O)C=S | 133 ± 2 |  |
| C1=CSCCC1.[C-]#[O+] | 35 ± 2 | loss of carbon monoxide |
| O/C=C1/[CH-][S+]=CCC1 | 179 ± 2 | [1,6] hydrogen shift |


C/C=C(/F)C(=O)SCl

| product | reaction energy (kJ/mol) | kind |
|---|---|---|
| CC(SCl)C(F)=C=O | 92 ± 2 | [1,3] shift of a group |
| C=C/C(F)=C(\O)SCl | 67 ± 2 | [1,5] hydrogen shift |
| C/C=C(/F)SC(=O)Cl | -19 ± 2 |  |
| C=C/C(F)=C(/[O-])[SH+]Cl | 221 ± 9 | [1,5] hydrogen shift |
| CC#CC(=O)SCl.F | 100 ± 2 | loss of hydrogen fluoride |


CC1=NC(F)=CCO1

| product | reaction energy (kJ/mol) | kind |
|---|---|---|
| C=C/C(F)=N\C(C)=O | -11 ± 2 | ring opening |
| CC1N=C(F)C=CO1 | -4 ± 2 | [1,5] hydrogen shift |
| C=C1N=C(F)CCO1 | 12 ± 2 | [1,5] hydrogen shift |
| C[C@@]12N[C@]1(F)C=CO2 | 89 ± 2 |  |
| C[C@@]12N=C(F)C[C@@H]1O2 | 38 ± 2 |  |


C=C=C(O)/C(C=N)=C/C#CC

| product | reaction energy (kJ/mol) | kind |
|---|---|---|
| C=C=C(O)C1=CNC(C)=C=C1 | -2 ± 3 | ring closure (ring of 6) |
| C=C=C(O)[C@@]12C=C=C(C)[C@@H]1N2 | 236 ± 9 |  |


CC1=CC(S)NC1

| product | reaction energy (kJ/mol) | kind |
|---|---|---|
| CC1=CC([S-])[NH2+]C1 | 81 ± 2 | [1,3] hydrogen shift |
| Cc1cc[nH]c1.S | -16 ± 2 | loss of hydrogen sulfide |
| CC1=CC=NC1.S | 37 ± 2 | loss of hydrogen sulfide |
| C[C@@]12CN[C@@H]1[C@@H]2S | 134 ± 2 |  |
| C[C@@H]1CN[C@H]2S[C@@H]12 | -15 ± 2 |  |
| CC1=C=CNC1.S | 270 ± 2 | loss of hydrogen sulfide |


CO[C@@H]1CCC[C@@]1(O)C=O

| product | reaction energy (kJ/mol) | kind |
|---|---|---|
| COC1CCCC1=O.[C-]#[O+].[H][H] | 106 ± 2 |  |
| COC1CCC=C1C=O.O | 46 ± 2 | loss of water |
| CO.O=CC1(O)C=CCC1 | 66 ± 2 | loss of methanol |
| C=O.COC1CCC=C1O | 124 ± 2 | loss of formaldehyde |
| CCCC(OC)C(O)=C=O | 111 ± 2 |  |
| CCCC(OC)C(=O)C=O | 47 ± 2 |  |


CCCC(CF)(CP)OC

| product | reaction energy (kJ/mol) | kind |
|---|---|---|
| CCC/C(=C/P)CF.CO | 73 ± 3 | loss of methanol |
| CCC/C(=C\F)CP.CO | 71 ± 3 | loss of methanol |
| CCC/C(=C/F)CP.CO | 65 ± 3 | loss of methanol |
| CC(C)CC(O)(CF)CP | -50 ± 3 |  |
| CCC[C@@H](F)[C@@H](CP)OC | -4 ± 3 |  |